Lowest calculated barriers found (gas phase, no zero-point energy; reactants and products apart; from a machine-learned potential)

# N.O=C(Cl)CF
  Cl.NC(=O)CF   activation energy 37 ± 2 kJ/mol, energy change -57 ± 2 kJ/mol
  NC(O)(Cl)CF   activation energy 122 ± 2 kJ/mol, energy change -34 ± 2 kJ/mol
  N.O/C(Cl)=C/F   activation energy 165 ± 2 kJ/mol, energy change 88 ± 2 kJ/mol


# C=CN(/C=C/C)C(C)C
  C/C=C/N=C/C.C=CC   activation energy 230 ± 3 kJ/mol, energy change 63 ± 3 kJ/mol
  C=C/N=C/CC.C=CC   activation energy 233 ± 3 kJ/mol, energy change 74 ± 3 kJ/mol
  C/C=C/[N+](=C/C)[C-](C)C   activation energy 233 ± 3 kJ/mol, energy change 150 ± 3 kJ/mol
  C/C=N\C=C\C.C=CC   activation energy 249 ± 3 kJ/mol, energy change 78 ± 3 kJ/mol
  C#CC.C/C=N/C(C)C   activation energy 301 ± 3 kJ/mol, energy change 114 ± 3 kJ/mol
  C=C[NH+](/C=[C-]/C)C(C)C   activation energy 309 ± 3 kJ/mol, energy change 296 ± 3 kJ/mol
  C/C=C/N1CCCC1C   activation energy 464 ± 3 kJ/mol, energy change -60 ± 3 kJ/mol


# CC(=O)O.O=C(Cl)CC(F)(F)F
  CC(=O)OC(O)(Cl)CC(F)(F)F   activation energy 57 ± 4 kJ/mol, energy change -15 ± 4 kJ/mol
  CC(O)(Cl)OC(=O)CC(F)(F)F   activation energy 106 ± 4 kJ/mol, energy change -16 ± 4 kJ/mol
  CC(=O)OC(=O)CC(F)(F)F.Cl   activation energy 155 ± 4 kJ/mol, energy change 9 ± 4 kJ/mol
  CC(O)(O)O/C(Cl)=C\C(F)(F)F   activation energy 162 ± 4 kJ/mol, energy change 90 ± 4 kJ/mol
  C=C(O)OC(O)(Cl)CC(F)(F)F   activation energy 179 ± 4 kJ/mol, energy change 109 ± 4 kJ/mol


# CO.NCC(=O)Cl
  COC(=O)CN.Cl   activation energy 68 ± 2 kJ/mol, energy change -53 ± 2 kJ/mol
  COC(O)(Cl)CN   activation energy 162 ± 2 kJ/mol, energy change -33 ± 2 kJ/mol